Computed reactions and their energies (gas phase, electronic energies; products apart; closed-shell steps only; ±0.5 kcal/mol)

reaction, reaction energy (kcal/mol)
CC1(C)CC(N)C1>>C=C(C)C.C=CN  17
CC1(C)CC(N)C1>>CC(C)(C)/C=C/N  -6
CC1(C)CC(N)C1>>CC(C)(C)CC=N  -8
CC1(C)CC(N)C1>>C=C(C)CC(C)N  -3
CC1(C)CC(N)C1>>CC1(C)C=CC1.N  21
CC1=C2ONCC12>>C=N.CC1=CC1=O  -44